Calculated reactions, lowest barriers found (electronic energies, gas phase; products apart; closed-shell steps only; machine-learned potential)

Start: CSCN(C)C=O
→ C=NC.CSC=O: barrier 60.7 ± 0.5 kcal/mol   ΔE 29.4 ± 0.5 kcal/mol
→ C=S.CN(C)C=O: barrier 67.1 ± 0.5 kcal/mol   ΔE 28.0 ± 0.5 kcal/mol
→ C/N=C/OCSC: barrier 67.5 ± 0.5 kcal/mol   ΔE 19.5 ± 0.5 kcal/mol  ([1,3] shift of a group)
→ CO/C=N/CSC: barrier 75.0 ± 0.5 kcal/mol   ΔE 19.0 ± 0.5 kcal/mol  ([1,3] shift of a group)
→ CS[C@H]1[C@H](O)N1C: barrier 79.7 ± 0.5 kcal/mol   ΔE 35.9 ± 0.5 kcal/mol
→ CNCSCC=O: barrier 79.9 ± 0.5 kcal/mol   ΔE 17.5 ± 0.5 kcal/mol
→ CN1CSCC1O: barrier 79.9 ± 0.5 kcal/mol   ΔE 7.2 ± 0.5 kcal/mol
→ C[N+](C)(C=O)C[S-]: barrier 80.3 ± 0.5 kcal/mol   ΔE 43.6 ± 0.5 kcal/mol  ([1,3] shift of a group)
→ C/N=C\SC.C=O: barrier 85.6 ± 0.5 kcal/mol   ΔE 38.4 ± 0.5 kcal/mol  (loss of formaldehyde)
→ CNCSC.[C-]#[O+]: barrier 87.8 ± 0.5 kcal/mol   ΔE 17.2 ± 0.5 kcal/mol  (loss of carbon monoxide)
→ C=NCSC.[C-]#[O+].[H][H]: barrier 92.0 ± 0.5 kcal/mol   ΔE 49.9 ± 0.5 kcal/mol
→ C=NCSC.C=O: barrier 95.1 ± 0.5 kcal/mol   ΔE 44.7 ± 0.5 kcal/mol  (loss of formaldehyde)

---

Start: CC(=O)OCN(C=O)CCO
→ CC(=O)OCN1CCOC1O: barrier 47.1 ± 0.8 kcal/mol   ΔE 9.8 ± 0.8 kcal/mol
→ CC(=O)OCNCCOC=O: barrier 59.1 ± 0.8 kcal/mol   ΔE 2.0 ± 0.8 kcal/mol
→ C=CN(C=O)COC(C)=O.O: barrier 66.1 ± 0.8 kcal/mol   ΔE 9.2 ± 0.8 kcal/mol  (loss of water)
→ C=CO.CC(=O)OC/N=C/O: barrier 67.8 ± 0.8 kcal/mol   ΔE 28.6 ± 0.8 kcal/mol
→ C=C(O)OCN(C=O)CCO: barrier 76.7 ± 0.8 kcal/mol   ΔE 27.1 ± 0.8 kcal/mol  ([1,3] hydrogen shift)
→ C=C=O.O=CN(CO)CCO: barrier 79.6 ± 0.8 kcal/mol   ΔE 39.0 ± 0.8 kcal/mol  (loss of ketene)
→ C=O.CC(=O)OCN(C)C=O: barrier 95.3 ± 0.8 kcal/mol   ΔE 19.8 ± 0.8 kcal/mol  (loss of formaldehyde)

---

Start: C=CC1=NCC(=N)C1
→ C=CC1=N[C@H]2N[C@H]2C1: barrier 69.5 ± 2.1 kcal/mol   ΔE 17.6 ± 0.6 kcal/mol
→ C=CC1=[NH+][CH-]C(=N)C1: barrier 69.8 ± 0.6 kcal/mol   ΔE 22.7 ± 0.6 kcal/mol  ([1,2] hydrogen shift)
→ C/C=C1\CC(=N)C=N1: barrier 86.7 ± 0.6 kcal/mol   ΔE -2.2 ± 0.6 kcal/mol  ([1,5] hydrogen shift)
→ C=C/C(CC#N)=N/C: barrier 95.3 ± 0.6 kcal/mol   ΔE 7.2 ± 0.6 kcal/mol

---

Start: OC1=C(F)C1O
→ O[C]/C(F)=C/O: barrier 14.8 ± 0.4 kcal/mol   ΔE -5.8 ± 0.4 kcal/mol  (ring opening)
→ O[C]/C(F)=C\O: barrier 19.9 ± 0.4 kcal/mol   ΔE -5.4 ± 0.4 kcal/mol  (ring opening)
→ O/C=C(/O)[C]F: barrier 26.2 ± 0.5 kcal/mol   ΔE 7.5 ± 0.4 kcal/mol  (ring opening)
→ O.O=C1C=C1F: barrier 43.4 ± 0.4 kcal/mol   ΔE -6.0 ± 0.4 kcal/mol  (loss of water)

---

Start: CO[C@H]1[C@H](C)[C@H]1O
→ CCC(C=O)OC: barrier 58.7 ± 0.3 kcal/mol   ΔE -18.7 ± 0.3 kcal/mol
→ CO/C=C\C(C)O: barrier 66.8 ± 2.0 kcal/mol   ΔE -11.4 ± 0.3 kcal/mol
→ CC/C(=C/O)OC: barrier 71.0 ± 0.3 kcal/mol   ΔE -14.0 ± 0.3 kcal/mol
→ COC1C=C1C.O: barrier 75.5 ± 0.3 kcal/mol   ΔE 28.7 ± 0.3 kcal/mol  (loss of water)

---

Start: CN(C=O)CS
→ C/N=C/O.C=S: barrier 37.6 ± 0.4 kcal/mol   ΔE 35.5 ± 0.4 kcal/mol
→ C[NH+](C=O)C[S-]: barrier 45.7 ± 0.4 kcal/mol   ΔE 40.3 ± 0.4 kcal/mol  ([1,3] hydrogen shift)
→ C=S.CNC=O: barrier 48.1 ± 0.4 kcal/mol   ΔE 24.0 ± 0.4 kcal/mol
→ C=NC.O=CS: barrier 55.8 ± 0.4 kcal/mol   ΔE 31.7 ± 0.4 kcal/mol
→ C/[N+](=C\O)C[S-]: barrier 56.7 ± 0.4 kcal/mol   ΔE 41.4 ± 0.4 kcal/mol  ([1,5] hydrogen shift)
→ C/N=C/OCS: barrier 71.1 ± 0.5 kcal/mol   ΔE 17.5 ± 0.4 kcal/mol  ([1,3] shift of a group)
→ CO/C=N/CS: barrier 75.1 ± 0.5 kcal/mol   ΔE 19.1 ± 0.4 kcal/mol  ([1,3] shift of a group)
→ C=NC=O.CS: barrier 90.8 ± 0.4 kcal/mol   ΔE 30.9 ± 0.4 kcal/mol  (loss of methanethiol)
→ C=NCS.C=O: barrier 92.3 ± 0.4 kcal/mol   ΔE 44.8 ± 0.4 kcal/mol  (loss of formaldehyde)